Calculated reaction energies (gas phase, electronic energies; products apart, ions in contact; from a machine-learned potential)

From O=NCC#CO

| product | reaction energy (kcal/mol) |
|---|---|
| C=C=C(O)N=O | -16.7 ± 0.4 |
| O=C=C1CN1O | -7.5 ± 0.4 |
| OC#C/C=N/O | -17.6 ± 0.4 |

From C=C(/C=C(/C)NC)C(C)=O

| product | reaction energy (kcal/mol) |
|---|---|
| C/N=C(C)/C=C(\C)C(C)=O | -2.4 ± 0.7 |

From C=CC1=CC1(N)Cl

| product | reaction energy (kcal/mol) |
|---|---|
| C=CC1=CC1=[NH2+].[Cl-] | 0.6 ± 0.5 |
| C=CC1=C(N)C1Cl | -5.3 ± 0.5 |

From BCNC

| product | reaction energy (kcal/mol) |
|---|---|
| C[NH+]1[BH2-]C1 | -14.6 ± 0.3 |

From C=CC#CC(C)(N)CN

| product | reaction energy (kcal/mol) |
|---|---|
| C=CC=C=C(C)N.C=N | 22.0 ± 0.7 |
| C#CC=C.CC(=N)CN | 20.7 ± 0.6 |
| C=C=C=[C-]C(C)([NH3+])CN | 60.6 ± 0.6 |
| CC=C=C1NC1(C)CN | 21.8 ± 0.6 |
| CC=C=C1CC1(N)CN | 18.1 ± 0.7 |
| C=C/C=C1/NC1(C)CN | 4.0 ± 0.6 |

From C#C[C@@H](F)[C@@](CO)(CF)NC

| product | reaction energy (kcal/mol) |
|---|---|
| C[NH2+][C@@]1(CF)COC=[C-][C@H]1F | 37.1 ± 0.8 |
| CN[C@@]1(CF)COC=C[C@H]1F | -30.7 ± 0.8 |